Computed reactions and their energies (electronic energies, gas phase; relative to separate molecules; products apart, ions in contact; closed-shell steps only; from a machine-learned potential, ±0.7 kcal/mol)

**C=CCCCC=[N+](C)C**

| product | reaction energy (kcal/mol) |
|---|---|
| C=C[N+](C)(C)CC1CC1 | 20.1 |
| C/[N+]1=C\CCCCCC1 | -9.0 |
| C.C=CCCCC#[N+]C | 19.7 |

**C=C(C)O/C(=C/SC)SC**

| product | reaction energy (kcal/mol) |
|---|---|
| C=C=C.CSCC(=O)SC | 12.1 |
| CC(C)=O.CSC#CSC | 18.0 |

**NCOC#CO.OCOCNO**

| product | reaction energy (kcal/mol) |
|---|---|
| NCO/C=C(\O)ONCOCO | -48.2 |